[1,5] shift of a group, calculated reaction energy and barrier (gas phase, electronic energies; closed-shell steps only; from a machine-learned potential)

reaction energy, barrier in kcal/mol
C=C/C(P)=C(/C=O)C(C)(F)Cl → C/C(F)=C(C=O)\C(P)=C/CCl: -4.4 ± 0.8, 42.1 ± 0.8
CCCC1C=NN=C1 → CCCC1C=CN=N1: +2.6 ± 0.6, 43.1 ± 0.6
C[C@@H]1C[C@]1(C)C#CC=N → CC1=C=C=CNC(C)C1: +15.0 ± 0.6, 65.9 ± 2.1
O=C=C/C=C\CF → C=C/C=C\C(=O)F: -21.6 ± 0.5, 28.2 ± 0.6
S=C1C=C(CCl)S1 → C=C1C=C(SCl)S1: +9.0 ± 0.5, 66.4 ± 0.5
O=C=C/C=C/C1CO1 → O=C1C=CC=CCO1: -39.8 ± 0.3, 54.5 ± 0.4